Computed reactant, transition state and product (gas phase, electronic energies; ±0.03 eV)

CNC(C)(S)C(=C=O)CO → C[NH2+]C(C)([S-])C(=C=O)CO ([1,3] hydrogen shift)

Reactant (Å):
C -1.692 -0.498 -1.622
N -0.525 0.158 -1.040
C -0.096 -0.314 0.288
C 0.316 -1.783 0.311
S -1.438 -0.038 1.516
C 1.039 0.590 0.711
C 2.227 0.086 0.969
O 3.280 -0.340 1.215
C 0.851 2.089 0.779
O 0.673 2.685 -0.487
H -1.608 -1.587 -1.693
H -1.839 -0.102 -2.623
H -2.572 -0.251 -1.032
H 0.273 0.042 -1.658
H 1.135 -1.948 -0.393
H 0.638 -2.078 1.308
H -0.514 -2.425 0.023
H -2.175 -1.101 1.177
H -0.010 2.297 1.424
H 1.724 2.554 1.233
H -0.013 2.159 -0.919

Transition state (Å), 1.07 eV above it:
C -1.083 -1.064 -1.895
N -0.804 0.042 -0.982
C -0.256 -0.271 0.421
C -0.006 -1.751 0.644
S -1.722 0.356 1.344
C 0.987 0.551 0.663
C 2.179 -0.006 0.585
O 3.235 -0.491 0.543
C 0.890 2.028 0.957
O 0.127 2.705 -0.030
H -0.211 -1.691 -2.075
H -1.420 -0.646 -2.839
H -1.883 -1.672 -1.481
H -0.218 0.756 -1.407
H 0.813 -2.124 0.024
H 0.260 -1.899 1.689
H -0.899 -2.335 0.441
H -1.832 0.507 -0.245
H 0.426 2.160 1.935
H 1.880 2.478 0.972
H -0.793 2.562 0.222

Product (Å), at 0.29 eV:
C -0.355 -0.689 -2.000
N -0.980 0.053 -0.888
C -0.509 -0.242 0.587
C -0.505 -1.747 0.775
S -1.732 0.591 1.594
C 0.869 0.375 0.665
C 1.946 -0.367 0.528
O 2.900 -1.028 0.432
C 0.981 1.875 0.848
O 0.027 2.545 0.032
H 0.724 -0.611 -1.900
H -0.665 -0.250 -2.943
H -0.659 -1.729 -1.958
H -0.796 1.061 -0.972
H 0.228 -2.258 0.144
H -0.268 -1.950 1.816
H -1.498 -2.147 0.577
H -1.993 -0.061 -0.842
H 0.791 2.118 1.893
H 1.970 2.230 0.568
H -0.807 2.423 0.529

Changing bonds at start, saddle and product (Å; atoms numbered as listed): S5–H18 1.34, 1.60, 2.53; N2–H18 3.04, 1.35, 1.02